Calculated reactions, lowest barriers found (electronic energies, gas phase; relative to the pair in contact; products in contact; from a machine-learned potential, ±0.6 kcal/mol)

**N#C/C=C/CF.[C-]#N**
- N#C[CH-]C(C#N)CF: Ea = 12 kcal/mol, ΔE = 1 kcal/mol
- C#N.N#C/[C-]=C/CF: Ea = 18 kcal/mol, ΔE = 17 kcal/mol
- N#C[CH-]C(F)CC#N: Ea = 24 kcal/mol, ΔE = -11 kcal/mol
- N#C/N=[C-]\C=C\CF: Ea = 48 kcal/mol, ΔE = 35 kcal/mol